Lowest calculated barriers found (electronic energies, gas phase; reactants and products apart; closed-shell steps only)

**CCC(O)(O)C=C=O**
→ CC/C(O)=C/C(=O)O: activation energy 34.5 ± 0.3 kcal/mol   energy change -31.4 ± 0.3 kcal/mol  ([1,3] shift of a group)
→ CCC(=O)C=C=O.O: activation energy 43.1 ± 0.3 kcal/mol   energy change 1.8 ± 0.3 kcal/mol  (loss of water)
→ C=C=O.CCC(=O)O: activation energy 53.5 ± 0.4 kcal/mol   energy change -2.7 ± 0.3 kcal/mol  (loss of ketene)
→ O=C1CCC(O)(O)C1: activation energy 68.7 ± 0.4 kcal/mol   energy change -21.0 ± 0.3 kcal/mol
→ CC.O=C=CC(=O)O: activation energy 79.8 ± 0.3 kcal/mol   energy change -5.3 ± 0.3 kcal/mol  (loss of ethane)

**C1OOOS1**
→ C=O.O=[O+][S-]: activation energy 11.2 ± 0.4 kcal/mol   energy change 2.0 ± 0.3 kcal/mol  (retro-[3+2] cycloaddition)

**C=C=C(C)/C(CCC)=N\C**
→ C=C/C(C)=C(/CCC)N=C: activation energy 28.0 ± 0.7 kcal/mol   energy change -12.0 ± 0.7 kcal/mol  ([1,5] hydrogen shift)
→ C=NC1(CCC)C(C)=C1C: activation energy 50.6 ± 0.7 kcal/mol   energy change 14.1 ± 0.7 kcal/mol

**O=C=C1[C@H](Br)O[C@@H]1Cl**
→ O=C(Br)C1=COC1Cl: activation energy 24.2 ± 0.6 kcal/mol   energy change -9.9 ± 0.6 kcal/mol  ([1,3] shift of a group)
→ O=C(Cl)C1=COC1Br: activation energy 28.8 ± 0.6 kcal/mol   energy change -9.9 ± 0.6 kcal/mol  ([1,3] shift of a group)
→ O=C/C(=C/Cl)C(=O)Br: activation energy 35.7 ± 0.6 kcal/mol   energy change -27.4 ± 0.6 kcal/mol
→ O=C/C(=C/Br)C(=O)Cl: activation energy 37.7 ± 0.6 kcal/mol   energy change -27.2 ± 0.6 kcal/mol
→ O=C=C=CCl.O=CBr: activation energy 50.8 ± 0.6 kcal/mol   energy change 11.3 ± 0.6 kcal/mol  (retro-[2+2] cycloaddition)
→ O=C=C=CBr.O=CCl: activation energy 52.8 ± 0.6 kcal/mol   energy change 10.5 ± 0.6 kcal/mol  (retro-[2+2] cycloaddition)
→ O=CC1=C(Br)OC1Cl: activation energy 82.0 ± 0.6 kcal/mol   energy change 0.4 ± 0.6 kcal/mol  ([1,3] hydrogen shift)

**C#CNN(C)C(=S)C(C)(C)N**
→ C=C=N.C=NC(=S)C(C)(C)N: activation energy 44.0 ± 0.8 kcal/mol   energy change -13.6 ± 0.8 kcal/mol
→ C=[C-][NH+]1NC(C)(C)C(=S)N1C: activation energy 64.0 ± 2.1 kcal/mol   energy change 47.3 ± 0.8 kcal/mol

**CC=C=C(C)CP**
→ C=P.CC#CCC: activation energy 43.8 ± 0.5 kcal/mol   energy change 24.5 ± 0.5 kcal/mol
→ CC1=CC(C)PC1: activation energy 80.1 ± 0.5 kcal/mol   energy change -34.6 ± 0.5 kcal/mol

**C=C(SCOC)N1CCSC1**
→ C=C([S-])[N+]1(COC)CCSC1: activation energy 52.4 ± 0.8 kcal/mol   energy change 19.0 ± 0.8 kcal/mol  ([1,3] shift of a group)
→ C=C(SCOC)N(C)CC=S: activation energy 75.9 ± 0.8 kcal/mol   energy change 18.6 ± 0.8 kcal/mol
→ C=CSCNC(=C)SCOC: activation energy 85.8 ± 0.8 kcal/mol   energy change 11.4 ± 0.8 kcal/mol
→ COCS[C@@]1(C)[C@H]2CN1CS2: activation energy 96.2 ± 0.9 kcal/mol   energy change 14.8 ± 0.8 kcal/mol

**C=CC1=CB1.N=C=CC1CO1**
→ C[C@@H](C1=CB1)[C@H](C#N)[C@H]1CO1: activation energy 18.7 ± 0.8 kcal/mol   energy change -48.8 ± 0.8 kcal/mol  (addition)
→ C=C[C@@H]1B[C@H]1[C@@H](C#N)[C@@H]1CO1: activation energy 20.6 ± 0.8 kcal/mol   energy change -29.2 ± 0.8 kcal/mol  (addition)
→ C=CC1=CBOC(C=C=N)C1: activation energy 34.4 ± 0.8 kcal/mol   energy change -98.7 ± 0.8 kcal/mol